Computed activation energies (electronic energies, gas phase; relative to separate molecules; from a machine-learned potential, ±3 kJ/mol)

reaction, barrier (kJ/mol)
C1=C2NC2CO1.C=N/N=C/C -> C=NN1[C@H](C)[C@]23N[C@H]2CO[C@H]13 | 42
C1=C2NC2CO1.C=N/N=C/C -> C/C=N/NCC1OCC2=C1N2 | 214